[1,3] hydrogen shift, calculated (gas phase, electronic energies; closed-shell steps only)

barrier, reaction energy in eV
- CS(=O)c1cccc(S)c1 → [CH2-][S+](O)c1cccc(S)c1: 2.21 ± 0.03, 1.29 ± 0.03
- CB(/C([SiH3])=C\O)C(C)C → CB(C(C)C)C([SiH3])C=O: 2.01 ± 0.03, -0.21 ± 0.03
- C=NC(=O)C[Si](C)(C)C → C=N/C(O)=C/[Si](C)(C)C: 2.80 ± 0.03, 0.61 ± 0.03
- CC1=NOCCS1 → C=C1NOCCS1: 2.90 ± 0.02, 0.69 ± 0.02
- O=C1[NH+]=CC=C[BH-]1P → OC1=[N+]=CC=C[BH-]1P: 1.56 ± 0.03, 0.24 ± 0.02
- CC(=O)CC(=O)/N=C/NC(C)=O → CC(=O)CC(=O)/N=C/N=C(\C)O: 1.84 ± 0.04, 0.52 ± 0.04
- O=C(Cc1ccncc1)/N=C/c1ccc(C(F)(F)F)cc1 → [O-]C(=C/c1ccncc1)/[NH+]=C/c1ccc(C(F)(F)F)cc1: 3.07 ± 0.06, 1.07 ± 0.06
- COC/C=C/Cl → CO/C=C/CCl: 3.04 ± 0.02, -0.25 ± 0.02
- CC(=O)[NH+]1CC1CC#N → C=C(O)[NH+]1CC1CC#N: 3.38 ± 0.03, 0.55 ± 0.03
- NC(=C=C(S)CCl)O[SiH3] → N/C(=C/C(=S)CCl)O[SiH3]: 1.55 ± 0.03, -1.12 ± 0.03
- C=CN/C(N)=C(/C)C(C)SC → C/C=N/C(N)=C(/C)C(C)SC: 2.78 ± 0.03, -0.16 ± 0.03
- C[C@@H](S)[C@H](Br)C(=O)PO → CC(S)/C(Br)=C(/O)PO: 3.09 ± 0.03, 0.30 ± 0.03
- C[C@@H](S)[C@H](Br)C(=O)PO → C[C@@H](S)[C@H](Br)/C(O)=P\O: 2.34 ± 0.03, 0.28 ± 0.03
- O=CCC(=O)/N=C\Br → O=C/C=C(O)/N=C\Br: 2.64 ± 0.03, -0.02 ± 0.02
- C[C@]1(Br)[Si@@H](C=O)[C@@]1(C)C=O → C[C@]1(Br)/[Si](=C\O)[C@@]1(C)C=O: 2.19 ± 0.03, 0.99 ± 0.03